Computed barriers and reaction energies (electronic energies, gas phase; products apart)

CC(=O)C[C:1]1(F)[CH2:2][C:3]1=O>>CC(=O)C[C:1](F)=[CH2:2].[O+]#[C-:3]
broken C1–C3, C2–C3
activation energy 35.8 ± 2.1 kcal/mol   ΔE -25.1 ± 0.6 kcal/mol

CC(=O)C[C:1]1(F)[CH2:2][C:3]1=O>>CC(=O)C[CH:1](F)[CH:2]=[C:3]=O
broken C1–C3, C2–H4; formed C1–H4
activation energy 54.0 ± 0.6 kcal/mol   ΔE -25.8 ± 0.6 kcal/mol

CC(=O)C[C:1]1([F:2])C(=O)[CH2:3]1>>CC(=O)C[C:1]1=[CH:3]C1=O.[FH:2]
broken C1–F2, C3–H4; formed F2–H4
activation energy 62.7 ± 0.6 kcal/mol   ΔE +9.5 ± 0.6 kcal/mol

CC(=[O:1])[CH2:2]C1(F)CC1=O>>C/C([OH:1])=[CH:2]/C1(F)CC1=O
broken C2–H3; formed O1–H3
activation energy 66.2 ± 0.6 kcal/mol   ΔE +8.1 ± 0.6 kcal/mol

CC(=O)[CH2:1][C:2]1([F:3])CC1=O>>CC(=O)/[CH:1]=[C:2]1/CC1=O.[FH:3]
broken C1–H4, C2–F3; formed F3–H4
activation energy 66.6 ± 0.6 kcal/mol   ΔE +14.4 ± 0.6 kcal/mol